Calculated reactions, lowest barriers found (electronic energies, gas phase; products apart; ±0.7 kcal/mol)

{"reactant": "C=COC(C)(C)[C@@H](C)[C@@H](C)N", "reactions_kcal_mol": [{"product": "CC(C)=C(C)C(C)N.CC=O", "reaction_energy": 6, "barrier": 46, "type": "loss of acetaldehyde"}, {"product": "C=C(C)[C@@H](C)[C@@H](C)N.CC=O", "reaction_energy": 5, "barrier": 47, "type": "loss of acetaldehyde"}, {"product": "C=COC(C)(C)/C(C)=C\\C.N", "reaction_energy": 14, "barrier": 79, "type": "loss of ammonia"}, {"product": "C[C@@H]1C(C)(C)OCC[C@]1(C)N", "reaction_energy": -22, "barrier": 112}]}

{"reactant": "[BH3-][O+](C)COC[SiH3]", "reactions_kcal_mol": [{"product": "BOC.COC[SiH3]", "reaction_energy": -24, "barrier": 50}, {"product": "[BH3-][O+](C)CO[SiH2]C", "reaction_energy": -46, "barrier": 66}, {"product": "BOCOC[SiH3].C", "reaction_energy": -36, "barrier": 66, "type": "loss of methane"}, {"product": "C=[SiH2].[BH3-][O+](C)CO", "reaction_energy": 28, "barrier": 77}]}